Isomers by computed energy, kJ/mol (gas phase, no zero-point energy; best shapes found; ±3 kJ/mol)

isomer,energy
CC1=NCC(F)(Cl)C(N)=C1,0
CC1=NCC(F)(Cl)C(=N)C1,18
C=C1CC(=N)C(F)(Cl)CN1,45
C/C(CC#N)=N/CC(F)Cl,46
CC(C)=NCC(F)(Cl)C#N,71
C[C@@]12C[C@]1(N)[C@](F)(Cl)C=N2,80
C[C@@]12C[C@]1(N)[C@@](F)(Cl)C=N2,81
C=NC1(C)C/C(=C(\F)Cl)N1,173

isomer,energy
CC(/C=C/CF)=N/O,0
CC(/C=C\CF)=N/O,20
CC1=NOC1CCF,42
C/C(=C\CCF)N=O,60